Calculated reaction energies (gas phase, electronic energies; products apart; ±2 kJ/mol)

reactant: O=C=C(Cl)C1COC1
product: O=C[C@]1(Cl)[C@@H]2CO[C@@H]21
reaction energy: +36 kJ/mol

reactant: O=C=C(Cl)C1COC1
product: O=C1OC[C@@H]2C[C@]12Cl
reaction energy: -170 kJ/mol

reactant: O=C=C(Cl)C1COC1
product: O=C(Cl)C=C1COC1
reaction energy: -77 kJ/mol

reactant: O=C=C(Cl)C1COC1
product: O=C1COCC=C1Cl
reaction energy: -138 kJ/mol

reactant: O=C=C(Cl)C1COC1
product: C=CC(Cl)=C=O.C=O
reaction energy: +25 kJ/mol

reactant: O=C=C(Cl)C1COC1
product: O=[C-]C(Cl)=C1C[OH+]C1
reaction energy: +308 kJ/mol

reactant: O=C=C(Cl)C1COC1
product: C=C(CO)C(Cl)=C=O
reaction energy: -64 kJ/mol